Calculated reactions, lowest barriers found (gas phase, no zero-point energy; products apart; closed-shell steps only)

**COC#CCCS**
  C=C=COC.C=S   reaction energy 21.0 ± 0.5 kcal/mol, barrier 41.1 ± 0.6 kcal/mol
  CO[C]C1CCS1   reaction energy 24.4 ± 0.5 kcal/mol, barrier 44.2 ± 0.5 kcal/mol
  C=CC#COC.S   reaction energy 19.2 ± 0.5 kcal/mol, barrier 73.0 ± 0.5 kcal/mol  (loss of hydrogen sulfide)

**C#CC(O)(O)CCC**
  C#CC(=O)CCC.O   reaction energy 6.3 ± 0.3 kcal/mol, barrier 44.7 ± 0.3 kcal/mol  (loss of water)
  C#C.CCCC(=O)O   reaction energy -3.4 ± 0.3 kcal/mol, barrier 60.4 ± 0.3 kcal/mol  (loss of acetylene)
  CCCC(O)=C=CO   reaction energy 0.0 ± 0.3 kcal/mol, barrier 62.3 ± 0.3 kcal/mol  ([1,3] shift of a group)
  C#C/C(O)=C/CC.O   reaction energy 13.8 ± 0.3 kcal/mol, barrier 70.0 ± 0.3 kcal/mol  (loss of water)
  C=C1CCCC1(O)O   reaction energy -32.5 ± 0.3 kcal/mol, barrier 76.6 ± 0.3 kcal/mol
  C#CC(=O)O.CCC   reaction energy 1.0 ± 0.3 kcal/mol, barrier 83.9 ± 0.3 kcal/mol

**CC(=O)O[C@H](N)[C@H]1NN=C1N**
  CC(=O)OC(N)/C=C(/N)N=N   reaction energy -5.1 ± 0.8 kcal/mol, barrier 37.3 ± 0.8 kcal/mol  (ring opening)
  C[C@]1(O)O[C@H](N)[C@H]2N=N[C@]21N   reaction energy 11.5 ± 0.8 kcal/mol, barrier 53.1 ± 0.8 kcal/mol
  CC(=O)O[C@H](N)[C@H]1N2N[C@@]12N   reaction energy 29.7 ± 0.8 kcal/mol, barrier 62.7 ± 2.2 kcal/mol
  CC(=O)O[C@H](N)[C@H]1NNC1=N   reaction energy 1.1 ± 0.8 kcal/mol, barrier 66.4 ± 0.8 kcal/mol  ([1,3] hydrogen shift)
  CC(=O)OC(N)CNN=C=N   reaction energy 1.1 ± 0.8 kcal/mol, barrier 96.9 ± 0.8 kcal/mol

**C=C(S)OCN(N)C(C)P**
  C=C=S.CC(P)N(N)CO   reaction energy 16.5 ± 0.7 kcal/mol, barrier 40.4 ± 0.7 kcal/mol
  CC(=S)OCN(N)C(C)P   reaction energy -15.6 ± 0.7 kcal/mol, barrier 46.7 ± 0.7 kcal/mol  ([1,3] hydrogen shift)
  C=C(S)OC/N=C(/C)P.N   reaction energy -11.1 ± 0.7 kcal/mol, barrier 69.5 ± 0.7 kcal/mol  (loss of ammonia)
  C=C(S)OCN([NH3+])[C-](C)P   reaction energy 67.5 ± 0.7 kcal/mol, barrier 70.4 ± 0.7 kcal/mol  ([1,3] hydrogen shift)
  C=C(S)OCNN.C=CP   reaction energy 23.2 ± 0.7 kcal/mol, barrier 79.5 ± 0.7 kcal/mol

**C[SiH2]OC[C@H]1C[C@@H]1C**
  C=C(C)CCO[SiH2]C   reaction energy -6.7 ± 0.6 kcal/mol, barrier 69.3 ± 2.1 kcal/mol
  C/C=C(/C)CO[SiH2]C   reaction energy -6.6 ± 0.6 kcal/mol, barrier 73.1 ± 2.1 kcal/mol
  C[SiH2]O/C=C/C(C)C   reaction energy -8.4 ± 0.6 kcal/mol, barrier 76.5 ± 2.1 kcal/mol

**C/C=C1\CC1(C)OC**
  C=C/C(C)=C(/C)OC   reaction energy -20.6 ± 0.3 kcal/mol, barrier 51.6 ± 0.3 kcal/mol

**OC(O)(CBr)c1ccncc1**
  O.O=C(CBr)c1ccncc1   reaction energy 10.2 ± 0.8 kcal/mol, barrier 47.4 ± 0.8 kcal/mol  (loss of water)
  O.O/C(=C\Br)c1ccncc1   reaction energy 16.4 ± 0.8 kcal/mol, barrier 68.5 ± 0.8 kcal/mol  (loss of water)
  CBr.O=C(O)c1ccncc1   reaction energy -0.8 ± 0.8 kcal/mol, barrier 77.9 ± 0.8 kcal/mol  (loss of bromomethane)
  O[C@]1(CBr)O[C@@]12C=CN=CC2   reaction energy 43.2 ± 0.8 kcal/mol, barrier 78.6 ± 0.8 kcal/mol
  O=C(O)CBr.c1ccncc1   reaction energy 4.4 ± 0.8 kcal/mol, barrier 82.2 ± 0.8 kcal/mol

**CC1C=C(O)C1(C)C**
  C/C=C\C(O)=C(C)C   reaction energy -6.0 ± 0.3 kcal/mol, barrier 40.7 ± 0.3 kcal/mol  (ring opening)
  CC(C)C(C)C=C=O   reaction energy -9.8 ± 0.3 kcal/mol, barrier 74.2 ± 0.3 kcal/mol

**C=CCC[SiH](C)C(C)C**
  CC(C)[Si@]1(C)CC[C@@H]1C   reaction energy -7.1 ± 0.6 kcal/mol, barrier 62.6 ± 2.1 kcal/mol
  C=CC.C=[Si](C)C(C)C   reaction energy 40.2 ± 0.6 kcal/mol, barrier 65.8 ± 0.6 kcal/mol  (loss of propene)
  CC(C)[Si]1(C)CCCC1   reaction energy -24.2 ± 0.6 kcal/mol, barrier 70.8 ± 0.7 kcal/mol
  CC(C)[Si@H]1CC[C@@H](C)C1   reaction energy -15.3 ± 0.6 kcal/mol, barrier 90.9 ± 0.7 kcal/mol

**CP(C)C(O)(O)CC(=O)O**
  C=C(O)O.CP(C)C(=O)O   reaction energy 25.5 ± 0.7 kcal/mol, barrier 38.7 ± 0.7 kcal/mol
  C=C(O)P(C)C.O.O=C=O   reaction energy 13.4 ± 0.7 kcal/mol, barrier 43.8 ± 0.7 kcal/mol
  CP(C)C(=O)CC(=O)O.O   reaction energy 9.7 ± 0.7 kcal/mol, barrier 45.9 ± 0.7 kcal/mol  (loss of water)
  CP(C)/C(O)=C/C(=O)O.O   reaction energy 6.9 ± 0.7 kcal/mol, barrier 66.5 ± 0.7 kcal/mol  (loss of water)
  CP(C)C(O)(O)C=C(O)O   reaction energy 22.6 ± 0.7 kcal/mol, barrier 77.4 ± 0.7 kcal/mol  ([1,3] hydrogen shift)
  CP(C)C(C)(O)O.O=C=O   reaction energy -3.5 ± 0.7 kcal/mol, barrier 80.9 ± 0.7 kcal/mol  (loss of carbon dioxide)
  CP1CC(O)(O)CC1(O)O   reaction energy 10.1 ± 0.7 kcal/mol, barrier 85.8 ± 0.7 kcal/mol

**c1ccc(-n2cccc2)cc1**
  C1=CN=C2C=CC=CC2C=C1   reaction energy 32.8 ± 0.8 kcal/mol, barrier 105.5 ± 2.1 kcal/mol  ([1,3] shift of a group)

**COCC(O)(O)CC=O**
  C=CO.COCC(=O)O   reaction energy 10.9 ± 0.4 kcal/mol, barrier 34.5 ± 0.4 kcal/mol
  COCC(=O)CC=O.O   reaction energy 12.1 ± 0.4 kcal/mol, barrier 43.2 ± 0.4 kcal/mol  (loss of water)
  COC[C@]1(O)C[C@@H](O)O1   reaction energy 10.1 ± 0.4 kcal/mol, barrier 55.0 ± 0.4 kcal/mol
  COC/C(O)=C\C=O.O   reaction energy 12.2 ± 0.4 kcal/mol, barrier 63.7 ± 0.4 kcal/mol  (loss of water)
  COCC(O)(O)/C=C/O   reaction energy 8.8 ± 0.4 kcal/mol, barrier 71.9 ± 0.4 kcal/mol  ([1,3] hydrogen shift)
  COCC(O)(O)/C=C\O   reaction energy 6.4 ± 0.4 kcal/mol, barrier 76.0 ± 0.4 kcal/mol  ([1,3] hydrogen shift)
  COC.O=CCC(=O)O   reaction energy 4.0 ± 0.4 kcal/mol, barrier 86.7 ± 0.4 kcal/mol